Calculated relative energies of isomers, kJ/mol (electronic energies, gas phase; best shapes found; machine-learned potential, ±3 kJ/mol)

O=C(F)c1[nH]cnc1CO  0
OC1(F)OCc2nc[nH]c21  71
O=C(F)C1=NCN=C1CO  91
O=C(F)[C@@H]1NC=N[C@]12CO2  150
O/C=c1\nc[nH]\c1=C(\O)F  155

CC(=N)CCCCC(N)=O  0
C=C(N)CCCCC(N)=O  19
NC1=CCCCC(N)(O)C1  57
C=C(N)CCCCC(=N)O  70

CO[C@H]1C[C@H](CN)CCN1  0
COC[C@@H]1NCCC[C@H]1N  13
COC[C@@H]1NCC[C@H]1CN  35
C=N[C@@H](COC)[C@@H](C)CN  90

C=C(OCC=O)C(F)CC  0
CC/C(F)=C1\COCCO1  5
C=COC/C(O)=C(/F)CC  20
C=CO/C(CO)=C(\F)CC  43
CCC(F)=C=COCCO  88

CC(=O)NCB(O)O  0
CO/C(C)=N\B(O)O  35
CC1(N)OCB(O)O1  86
CC(=N)OCB(O)O  89
C=C(N)OCB(O)O  140

CO/C(N)=C/C(N)=O  0
COC(=N)CC(N)=O  3
COC(=N)CC(=N)O  54